Lowest calculated barriers found (electronic energies, gas phase; relative to separate molecules; products apart, ions in contact)

# C[C@@H]1CO[C@@]12CCO2

| product | barrier (kJ/mol) | reaction energy (kJ/mol) |
|---|---|---|
| C/C=C1/CCO1.C=O | 222 ± 1 | +79 ± 1 |
| C=C1OCC1C.C=O | 223 ± 1 | +77 ± 1 |
| C=C.CC1COC1=O | 226 ± 1 | -32 ± 1 |
| CC1CO/C1=C\CO | 370 ± 1 | -2 ± 1 |
| C/C(CO)=C1\CCO1 | 376 ± 1 | -7 ± 1 |

---

# CC#CB1CC1(C)CF

| product | barrier (kJ/mol) | reaction energy (kJ/mol) |
|---|---|---|
| C=C(CF)CBC#CC | 73 ± 3 | -37 ± 3 |
| CC#CBC/C(C)=C\F | 73 ± 3 | -46 ± 3 |
| C=C(CF)B(C)C#CC | 187 ± 3 | -95 ± 3 |
| C=C(CF)CB=C=CC | 217 ± 3 | +40 ± 3 |
| CC=C=BC/C(C)=C\F | 225 ± 3 | +32 ± 3 |
| CC=C=BC/C(C)=C/F | 236 ± 3 | +33 ± 3 |

---

# C=C1C=CC1=O.CC1SNC1=N

| product | barrier (kJ/mol) | reaction energy (kJ/mol) |
|---|---|---|
| C[C@@H]1SN[C@]12NCC1=C[C@@H]2C1=O | 162 ± 4 | +74 ± 4 |
| C=C(C=O)/C=C\N=C1/NSC1C | 355 ± 9 | -104 ± 4 |

---

# C#CC(N)([SiH3])OC(=S)C=O

| product | barrier (kJ/mol) | reaction energy (kJ/mol) |
|---|---|---|
| C#CC(=[NH2+])[SiH3].O=CC(=O)[S-] | 32 ± 3 | +29 ± 3 |
| C#C[C@@]1([SiH3])N[C@H](O)C(=S)O1 | 154 ± 3 | -44 ± 3 |
| C#CC1(N)OC(S)=CO[SiH2]1 | 232 ± 3 | -138 ± 3 |